Lowest calculated barriers found (electronic energies, gas phase; products apart; closed-shell steps only; from a machine-learned potential)

**C[C@]1(CN)ON[C@@H]1O**
  CC(=O)CN.N=CO   barrier 1.77 ± 0.09 eV, reaction energy -1.77 ± 0.02 eV
  CC(C=O)(CN)ON   barrier 1.82 ± 0.02 eV, reaction energy -0.24 ± 0.02 eV
  C[C@@]1([C@@H]([O-])NO)C[NH2+]1   barrier 2.61 ± 0.02 eV, reaction energy 1.55 ± 0.02 eV
  CC1(CN)C=NO1.O   barrier 2.70 ± 0.02 eV, reaction energy 0.39 ± 0.02 eV
  C/C(=C/N)C(O)NO   barrier 2.72 ± 0.02 eV, reaction energy -0.40 ± 0.02 eV
  C=C(CN)C(O)NO   barrier 2.98 ± 0.02 eV, reaction energy -0.01 ± 0.02 eV